Computed barriers and reaction energies (gas phase, no zero-point energy; reactants and products apart)

CC[NH:2]N=[CH2:1].CN(C)[C:3]1=[N:4]C1=O>>CC/[N:2]=N/[CH2:1][N:4]1C(=O)[CH:3]1N(C)C
broken N2–H5; formed C1–N4, H5–C3
Ea = 38 ± 1 kcal/mol   ΔE -5 ± 1 kcal/mol


C[SiH2:1]CBr.FC(OCS)[SH:2]>>C[Si@H:1](CBr)[S:2][C@@H](F)OCS.[H:3][H:4]
broken Si1–H3, S2–H4; formed Si1–S2, H3–H4
Ea = 50 ± 1 kcal/mol   ΔE -13 ± 1 kcal/mol

BrC[SiH2:2][CH3:1].FC(OCS)[SH:3]>>FC(OCS)[S:3][SiH2:2]CBr.[CH4:1]
broken C1–Si2, S3–H4; formed C1–H4, Si2–S3
Ea = 56 ± 1 kcal/mol   ΔE -16 ± 1 kcal/mol

C[SiH2:1][CH2:2]Br.FC(OCS)[SH:3]>>Br[CH3:2].C[SiH2:1][S:3]C(F)OCS
broken Si1–C2, S3–H4; formed Si1–S3, C2–H4
Ea = 60 ± 1 kcal/mol   ΔE -15 ± 1 kcal/mol


C/N=C/[C@:1]1(N)C[C@:2]1(N)[SH:3]>>C/N=C/[CH:1](N)C[C:2](N)=[S:3]
broken C1–C2, S3–H4; formed C1–H4
Ea = 38 ± 2 kcal/mol   ΔE -27 ± 1 kcal/mol

C/N=C/[C@]1(N)[CH2:1][C@:2]1(N)[SH:3]>>C/N=C/C(N)([CH3:1])[C:2](N)=[S:3]
broken C1–C2, S3–H4; formed C1–H4
Ea = 46 ± 1 kcal/mol   ΔE -30 ± 1 kcal/mol

C/[N:1]=[CH:2]/[C@:3]1([NH2:4])C[C@:5]1(N)[SH:6]>>C[NH:1][CH2:2][C:3](C[C:5](N)=[S:6])=[NH:4]
broken C3–C5, N4–H7, S6–H8; formed N1–H7, C2–H8
Ea = 56 ± 6 kcal/mol   ΔE -25 ± 1 kcal/mol